Calculated reactions, lowest barriers found (gas phase, no zero-point energy; relative to separate molecules; products apart, ions in contact; closed-shell steps only; from a machine-learned potential)

reaction, barrier, reaction energy (kcal/mol)
O=CC1(Cl)CCO1>>Cl.O=CC1=CCO1,48.7 ± 0.5,24.7 ± 0.5
O=CC1(Cl)CCO1>>C=C(Cl)C=O.C=O,55.8 ± 2.1,12.8 ± 0.5
O=CC1(Cl)CCO1>>C=C.O=CC(=O)Cl,59.5 ± 0.5,6.6 ± 0.5
O=CC1(Cl)CCO1>>CCOC(Cl)=C=O,66.9 ± 2.1,14.2 ± 0.5
O=CC1(Cl)CCO1>>Cl.[C]1OC12CCO2,73.5 ± 0.5,73.3 ± 0.5
O=CC1(Cl)CCO1>>O=C=C(Cl)CCO,77.7 ± 0.6,-0.7 ± 0.5
O=CC1(Cl)CCO1>>O=CCC1(Cl)CO1,79.4 ± 0.5,4.0 ± 0.5
C/N=C/S[C@H]1C[C@]1(C)O>>C/C(O)=C\CN(C)C=S,48.2 ± 0.6,-18.5 ± 0.6
C/N=C/S[C@H]1C[C@]1(C)O>>C/N=C/SC(C)C(C)=O,72.8 ± 0.6,-21.7 ± 0.6
C/N=C/S[C@H]1C[C@]1(C)O>>C/N=C/SC1C=C1C.O,82.1 ± 0.6,33.9 ± 0.6
CN1CC1P.SC1C=CN1>>CN1CC1P.SC1CC=N1,39.7 ± 0.8,-7.9 ± 0.7
ClC1C=CCN1.NSC=C=S>>NS/C=C(\[S-])[NH+]1CC=CC1Cl,3.7 ± 0.8,-4.7 ± 0.8
C=C[C@]1(C)C[C@@H](Cl)CO1>>C=CC1(C)C=CCO1.Cl,56.7 ± 0.6,18.7 ± 0.6
C=C[C@]1(C)C[C@@H](Cl)CO1>>C=CC(=C)CC(Cl)CO,65.8 ± 0.6,7.0 ± 0.6
C=C[C@]1(C)C[C@@H](Cl)CO1>>C=C=C(C)CC(Cl)CO,74.4 ± 0.6,19.6 ± 0.6
C=C[C@]1(C)C[C@@H](Cl)CO1>>C=CC1(C)C=CC[OH+]1.[Cl-],82.1 ± 0.6,58.8 ± 0.6
C=C[C@]1(C)C[C@@H](Cl)CO1>>C=CC(C)(O)CC(=C)Cl,89.5 ± 0.6,8.5 ± 0.6
C=C/C=C(\F)Br.N/C=N/OCO>>N[C@H]1N(OCO)CC=C[C@@]1(F)Br,36.4 ± 0.9,-27.8 ± 0.8
C=C/C=C(\F)Br.N/C=N/OCO>>CC(/C=C(\F)Br)N(C=N)OCO,36.9 ± 0.9,-13.1 ± 0.8
C=C/C=C(\F)Br.N/C=N/OCO>>N=CN(CC/C=C(\F)Br)OCO,47.5 ± 0.8,-13.0 ± 0.8
C=C/C=C(\F)Br.N/C=N/OCO>>CC(/C=C(\F)Br)OCO/N=C/N,59.2 ± 0.8,-9.6 ± 0.8
C=C/C=C(\F)Br.N/C=N/OCO>>C=CCC(F)(Br)N/C=N/OCO,61.2 ± 0.9,-20.1 ± 0.8
COC([O-])(CC(N)=O)Cc1ccccc1>>COC(O)(CC(=N)[O-])Cc1ccccc1,6.3 ± 1.1,2.2 ± 1.1
COC([O-])(CC(N)=O)Cc1ccccc1>>COC(O)(/C=C(\N)[O-])Cc1ccccc1,46.3 ± 1.1,20.0 ± 1.1
C[C@H]1C(=C=C=S)O[C@@H]1Cl>>C/C=C/Cl.O=C=C=C=S,37.4 ± 2.1,-8.2 ± 0.6
C[C@H]1C(=C=C=S)O[C@@H]1Cl>>CC1=C(C#CS)OC1Cl,64.0 ± 0.6,16.2 ± 0.6
C[C@](N)(CS)[C@@](N)(C=O)ON>>C[C@]1(N)CS[C@H](O)[C@@]1(N)ON,37.0 ± 0.8,-10.0 ± 0.8
C[C@](N)(CS)[C@@](N)(C=O)ON>>CC(=N)CS.NO/C(N)=C/O,38.4 ± 0.8,26.6 ± 0.8
C=C=CC(C)=O.COC/C=N\S>>C=C/C=C(/C)[O-].COCC=[N+]=S,31.4 ± 0.8,11.4 ± 2.2
C=C=CC(C)=O.COC/C=N\S>>COCC(CC#CC(C)=O)NS,37.5 ± 0.8,-15.5 ± 0.8
C=C=CC(C)=O.COC/C=N\S>>C=C(CC(C)=O)S/N=C\COC,45.9 ± 0.8,-34.6 ± 0.8
COC(C)([O-])CC1CCC1>>C=CCC[CH2-].COC(C)=O,48.9 ± 0.5,38.4 ± 2.1
COC(C)([O-])CC1CCC1>>[CH2-]C[C@H]1CO[C@@](C)(OC)C1,49.4 ± 0.5,33.0 ± 2.1
COC(C)([O-])CC1CCC1>>[CH2-]CC[C@H]1C[C@](C)(OC)O1,56.8 ± 0.6,48.4 ± 2.1
COC(C)([O-])CC1CCC1>>C=C.C=CCC(C)([O-])OC,63.0 ± 2.1,15.9 ± 0.4
COC(C)([O-])CC1CCC1>>[CH2-]C/C=C/CC(C)(O)OC,66.5 ± 0.4,37.1 ± 2.1
COC(C)([O-])CC1CCC1>>CC(=O)[O-].[CH2+]C1CCC1.[CH3-],71.8 ± 2.1,51.6 ± 2.0
COC(C)([O-])CC1CCC1>>C=C[C@H]([CH2-])C[C@](C)(O)OC,72.2 ± 0.7,38.2 ± 0.4
COC(C)([O-])CC1CCC1>>COC1(C)C[CH-]CCCO1,72.8 ± 0.7,33.9 ± 2.1
C=C=C=NC(C)(C=N)CCC>>C=CC#N.CC/C=C(\C)C=N,30.0 ± 0.8,-23.6 ± 0.8
C=C=C=NC(C)(C=N)CCC>>CC#CN1[C@H](CC)[C@@]1(C)C=N,74.6 ± 0.8,5.2 ± 0.8